Easiest computed reactions found for C#CCC=C=O, by partner (gas phase, no zero-point energy; relative to separate molecules; ±2 kJ/mol)

- nitrone → C#CC/C=C1\OCN(C)O1 (barrier 17 kJ/mol, reaction energy -97 kJ/mol)
- methylborane → C#CC/C=C/OBC (barrier 24 kJ/mol, reaction energy -247 kJ/mol)
- ozone → C#CCC1OOOC1=O (barrier 26 kJ/mol, reaction energy -301 kJ/mol)
- nitric acid → C=C(CC=C=O)O[N+](=O)[O-] (barrier 108 kJ/mol, reaction energy -122 kJ/mol)
- hydrazine → N[NH2+]/C=[C-]/CC=C=O (barrier 121 kJ/mol, reaction energy 108 kJ/mol)
- methanethiol → C#CC/C=C(\O)SC (barrier 123 kJ/mol, reaction energy -76 kJ/mol)